CC#CCN with 6 partners: lowest calculated barriers found (gas phase, electronic energies; relative to separate molecules; from a machine-learned potential, ±3 kJ/mol)

barrier and reaction energy in kJ/mol
N,N-dimethylvinylamine → C=C=C(CN)C(C)N(C)C   165   -78
1-methoxybutadiene → COC1C=CCC(C)=C1CN   109   -217
phosphaethene → C=C=C(CN)PC   61   -123
acetic acid → C/C=C(\CN)OC(C)=O   135   -101
ozone → CC1=C(CN)OOO1   25   -274
phenol → C/C=C(\CN)C1C=CC=CC1=O   156   -65